Computed reactions and their energies (gas phase, electronic energies; products apart; closed-shell steps only; from a machine-learned potential, ±0.8 kcal/mol)

**C/[S+]=C(/CCCO)O[BH-](C)C**

| product | reaction energy (kcal/mol) |
|---|---|
| CBC.COC(=S)CCCO | 21.9 |
| C=S.CBC.O=CCCCO | 47.0 |